Calculated reaction path (gas phase, no zero-point energy; from a machine-learned potential, ±0.03 eV)

CCCC(C)(F)C(N)=O → CCCC(C)(F)C(=N)O ([1,3] hydrogen shift)

Start (Å)
C -1.52 -2.20 1.34
C -0.29 -1.56 0.72
C -0.60 -0.16 0.21
C 0.61 0.61 -0.29
C 1.42 -0.10 -1.35
F 1.46 0.83 0.81
C 0.16 1.97 -0.83
N 0.62 3.04 -0.16
O -0.58 2.03 -1.79
H -1.86 -1.63 2.21
H -2.35 -2.25 0.63
H -1.31 -3.21 1.68
H 0.51 -1.52 1.45
H 0.05 -2.18 -0.11
H -1.32 -0.19 -0.60
H -1.05 0.43 1.01
H 0.79 -0.29 -2.22
H 1.81 -1.04 -0.96
H 2.26 0.52 -1.66
H 0.35 3.96 -0.48
H 1.23 2.93 0.63

Saddle point (Å), 2.06 eV above the start
C -1.56 -2.20 1.31
C -0.30 -1.58 0.71
C -0.56 -0.15 0.25
C 0.69 0.59 -0.21
C 1.44 -0.08 -1.34
F 1.56 0.71 0.88
C 0.31 1.99 -0.62
N 0.66 3.12 -0.09
O -0.47 2.24 -1.61
H -1.90 -1.63 2.17
H -2.37 -2.21 0.58
H -1.37 -3.22 1.63
H 0.50 -1.58 1.45
H 0.04 -2.18 -0.13
H -1.28 -0.13 -0.57
H -1.00 0.43 1.07
H 0.78 -0.20 -2.20
H 1.79 -1.06 -1.02
H 2.30 0.52 -1.63
H -0.14 3.41 -1.10
H 1.28 3.20 0.71

Product (Å), 0.56 eV from the start
C -1.57 -2.15 1.29
C -0.30 -1.54 0.72
C -0.53 -0.10 0.28
C 0.72 0.64 -0.17
C 1.45 -0.03 -1.32
F 1.60 0.69 0.91
C 0.38 2.07 -0.51
N 0.78 3.12 0.07
O -0.44 2.14 -1.58
H -1.91 -1.59 2.16
H -2.37 -2.15 0.56
H -1.40 -3.18 1.61
H 0.50 -1.57 1.46
H 0.04 -2.14 -0.13
H -1.26 -0.06 -0.53
H -0.96 0.47 1.12
H 0.79 -0.11 -2.18
H 1.78 -1.02 -1.03
H 2.32 0.57 -1.60
H -0.61 3.08 -1.73
H 1.39 2.88 0.84

Changing bonds at start, saddle and product (Å; atoms numbered as listed): N8-H20 1.00, 1.33, 2.27; O9-H20 2.51, 1.32, 0.96


C=C(C)[C@@](C)(F)[C@H](C)N → C=C(C)/C(C)=C(/C)N.F (loss of hydrogen fluoride)

Start (Å)
C -0.81 -1.34 -1.95
C -0.93 -0.32 -1.11
C -2.27 0.28 -0.78
C 0.26 0.33 -0.43
C 1.60 -0.25 -0.83
F 0.27 1.68 -0.85
C 0.07 0.39 1.09
C 1.22 1.10 1.81
N -0.22 -0.95 1.60
H 0.14 -1.79 -2.18
H -1.68 -1.77 -2.42
H -2.25 1.36 -0.89
H -3.03 -0.12 -1.45
H -2.55 0.04 0.24
H 1.72 -1.27 -0.47
H 1.69 -0.26 -1.92
H 2.40 0.36 -0.43
H -0.83 0.99 1.25
H 1.45 2.05 1.35
H 2.12 0.48 1.80
H 0.95 1.27 2.85
H 0.59 -1.54 1.50
H -0.42 -0.90 2.59

Saddle point (Å), 2.56 eV above the start
C -0.41 -1.47 -1.88
C -0.80 -0.46 -1.09
C -2.21 0.01 -1.01
C 0.26 0.18 -0.28
C 1.52 0.57 -0.97
F -0.47 2.12 -0.26
C 0.19 0.18 1.14
C 1.46 0.34 1.96
N -0.84 -0.65 1.71
H 0.62 -1.79 -1.96
H -1.15 -2.03 -2.44
H -2.28 1.03 -1.39
H -2.85 -0.65 -1.59
H -2.55 0.03 0.03
H 2.20 -0.29 -0.96
H 1.32 0.86 -2.00
H 2.01 1.40 -0.46
H -0.26 1.31 0.84
H 2.10 1.14 1.60
H 2.04 -0.59 1.97
H 1.19 0.57 2.99
H -0.53 -1.61 1.78
H -1.07 -0.34 2.64

Product (Å), 0.07 eV from the start
C -0.47 -2.03 -1.35
C -0.66 -0.75 -1.01
C -1.90 0.01 -1.39
C 0.37 0.00 -0.24
C 1.30 0.84 -1.07
F -0.93 2.59 0.63
C 0.43 -0.14 1.10
C 1.41 0.55 2.01
N -0.50 -0.91 1.80
H 0.43 -2.55 -1.06
H -1.21 -2.58 -1.92
H -1.65 0.93 -1.91
H -2.54 -0.59 -2.04
H -2.47 0.29 -0.50
H 1.93 0.20 -1.69
H 0.73 1.48 -1.76
H 1.94 1.49 -0.48
H -0.59 1.73 0.54
H 2.07 1.23 1.48
H 2.02 -0.19 2.53
H 0.87 1.13 2.76
H -0.93 -1.64 1.26
H -0.17 -1.25 2.69

Changing bonds at start, saddle and product (Å; atoms numbered as listed): C4-F6 1.41, 2.07, 3.03; C7-H18 1.09, 1.25, 2.20; F6-H18 2.47, 1.38, 0.93


C=C=C1OCC/C1=N\C → C=CC1=C(N=C)CCO1 ([1,5] hydrogen shift)

Start (Å)
C 2.18 -2.11 1.53
C 1.09 -1.53 1.12
C 0.02 -0.92 0.66
O -1.26 -1.31 0.97
C -2.13 -0.21 0.67
C -1.49 0.53 -0.49
C -0.01 0.24 -0.27
N 1.03 0.79 -0.74
C 0.88 1.88 -1.67
H 2.60 -2.95 0.98
H 2.69 -1.78 2.42
H -2.21 0.44 1.55
H -3.11 -0.62 0.44
H -1.80 0.12 -1.45
H -1.71 1.60 -0.49
H -0.13 2.28 -1.75
H 1.20 1.54 -2.66
H 1.56 2.69 -1.38

Saddle point (Å), 3.03 eV above the start
C 2.12 -1.88 0.37
C 1.12 -1.06 0.18
C 0.03 -0.40 0.76
O -1.15 -1.09 0.96
C -2.19 -0.09 0.93
C -1.66 1.02 0.03
C -0.19 0.92 0.36
N 0.90 1.51 -0.16
C 1.10 1.17 -1.46
H 2.73 -2.25 -0.45
H 2.39 -2.21 1.37
H -2.34 0.28 1.95
H -3.10 -0.57 0.59
H -1.84 0.80 -1.02
H -2.09 2.00 0.26
H 0.26 1.09 -2.17
H 1.30 -0.09 -1.16
H 2.01 1.56 -1.91

Product (Å), -0.66 eV from the start
C 1.33 -2.46 0.28
C 1.25 -1.16 -0.06
C 0.06 -0.36 0.16
O -0.97 -0.95 0.83
C -1.90 0.09 1.19
C -1.54 1.32 0.35
C -0.18 0.93 -0.15
N 0.67 1.86 -0.76
C 1.25 1.54 -1.84
H 2.25 -3.01 0.12
H 0.49 -2.98 0.71
H -1.77 0.29 2.26
H -2.91 -0.28 1.02
H -2.23 1.47 -0.48
H -1.51 2.23 0.94
H 1.08 0.59 -2.35
H 2.09 -0.65 -0.49
H 1.95 2.24 -2.28

Bond lengths, start to saddle to product (Å; atoms in order): C9-H17 1.09, 1.31, 2.70; C2-H17 4.87, 1.66, 1.08